[R]CC(=O)NO: computed barriers against R (gas phase, no zero-point energy; closed-shell steps only; lowest routes found; machine-learned potential)

R = 2-oxopropyl: CC(=O)CCC(=O)NO → CCC(C)=O.O=C=NO

barrier, kJ/mol
C[Si](C)(C)CC(=O)NO → C[Si](C)(C)C.O=C=NO: 330 ± 3
N#CCC(=O)NO → CC#N.O=C=NO: 341 ± 2
O=C(Cc1ccncc1)NO → Cc1ccncc1.O=C=NO: 343 ± 3
CP(C)CC(=O)NO → CP(C)C.O=C=NO: 344 ± 2
O=C(CC(F)(F)F)NO → CC(F)(F)F.O=C=NO: 344 ± 3
O=C(Cc1ccco1)NO → Cc1ccco1.O=C=NO: 347 ± 3
C=CCC(=O)NO → C=CC.O=C=NO: 347 ± 2
O=C(CC1CC1)NO → CC1CC1.O=C=NO: 348 ± 2
O=C(Cc1cccs1)NO → Cc1cccs1.O=C=NO: 349 ± 3
CC(=O)NO → C.O=C=NO: 350 ± 2
O=C(CB(O)O)NO → CB(O)O.O=C=NO: 350 ± 2
O=C(CC(F)F)NO → CC(F)F.O=C=NO: 350 ± 2
O=C(CBr)NO → CBr.O=C=NO: 351 ± 2
O=C(Cc1ccc(Cl)cc1)NO → Cc1ccc(Cl)cc1.O=C=NO: 351 ± 4
CSCC(=O)NO → CSC.O=C=NO: 351 ± 2
O=C(CS)NO → CS.O=C=NO: 351 ± 2
O=C(CCc1ccccc1)NO → CCc1ccccc1.O=C=NO: 351 ± 4
O=C(CCCl)NO → CCCl.O=C=NO: 352 ± 2
O=C(Cc1ccc(F)cc1)NO → Cc1ccc(F)cc1.O=C=NO: 352 ± 4
O=C(Cc1ccccc1)NO → Cc1ccccc1.O=C=NO: 352 ± 3
COC(=O)CC(=O)NO → COC(C)=O.O=C=NO: 352 ± 3
N#CCCC(=O)NO → CCC#N.O=C=NO: 353 ± 2
CCC(=O)NO → CC.O=C=NO: 353 ± 2
Nc1ccc(CC(=O)NO)cc1 → Cc1ccc(N)cc1.O=C=NO: 354 ± 4
C#CCC(=O)NO → C#CC.O=C=NO: 354 ± 2
O=C(CCF)NO → CCF.O=C=NO: 355 ± 2
C=C(C)CC(=O)NO → C=C(C)C.O=C=NO: 358 ± 2
O=C(CCl)NO → CCl.O=C=NO: 359 ± 2
O=C(CCCO)NO → CCCO.O=C=NO: 360 ± 2
O=C(COC(F)(F)F)NO → COC(F)(F)F.O=C=NO: 364 ± 3
COCCC(=O)NO → CCOC.O=C=NO: 365 ± 2
CN(C)CC(=O)NO → CN(C)C.O=C=NO: 366 ± 2
CC(=O)CCC(=O)NO → CCC(C)=O.O=C=NO: 367 ± 3
O=C(CCO)NO → CCO.O=C=NO: 369 ± 2